Computed reactions and their energies (electronic energies, gas phase; relative to separate molecules; machine-learned potential, ±0.6 kcal/mol)

Start: C=CC=C.O=C1C=CC(=O)C(CCO)=C1
→ O=C1C(CCO)=CC(=O)[C@H]2CC=CC[C@@H]12: reaction energy -39.8 kcal/mol